Easiest reactions found, calculated (gas phase, no zero-point energy; closed-shell steps only; machine-learned potential, ±2 kJ/mol)

Reactions of CC1NCCCC1=O
  C[C@@H]1N2CCC[C@]12O   barrier 276 kJ/mol; reaction energy 104 kJ/mol
  CC1=C(O)CCCN1   barrier 310 kJ/mol; reaction energy 34 kJ/mol
  C=CCNC(C)C=O   barrier 355 kJ/mol; reaction energy 117 kJ/mol
  C=NC(C)C(=O)CC   barrier 466 kJ/mol; reaction energy 62 kJ/mol